[1,5] hydrogen shift, calculated (gas phase, no zero-point energy; closed-shell steps only; machine-learned potential)

(barrier; kcal/mol)
CC1=C([SiH3])C(C)C=N1 | CC1=CN=C(C)C1[SiH3] | 28.7 ± 0.6
CC(=O)/C(F)=C(/C)C(C)N | C/C(N)=C(C)\C(F)=C(\C)O | 34.4 ± 0.7
CC1=CC(Br)=NCSC1 | CC1C=C(Br)N=CSC1 | 36.9 ± 0.6
C=C/C(C)=C\C(N)=N\C | C=C=C(C)/C=C(/N)NC | 37.5 ± 0.6
[SiH3]/C=C\C#CP | [SiH2]=CC=C=CP | 41.4 ± 0.5
C=C(CCl)/C(O)=C(/O)S | C/C(CCl)=C(/O)C(=O)S | 68.1 ± 2.1
CC1C=CC=C(N)C1(Cl)Cl | CC1CC=CC(=N)C1(Cl)Cl | 73.8 ± 0.7
C=NC1=CCCC1=O | C/N=C1/C=CCC1=O | 91.7 ± 0.6